Calculated reaction energies (electronic energies, gas phase; products apart; closed-shell steps only; machine-learned potential, ±2 kJ/mol)

Reactions of C=C1CPCC1N

| product | reaction energy (kJ/mol) |
|---|---|
| C[C@@]12CP1C[C@H]2N | +34 |
| C=C1C=CPC1.N | +45 |
| C=C(C)C(N)C=P | +85 |
| CC1CPCC1=N | -37 |
| C[C@@]12CP[C@@H]1[C@H]2N | +98 |
| C=C(C=N)CPC | +39 |
| C=CCPCC=N | +65 |